Calculated reactions (gas phase, no zero-point energy; products apart; machine-learned potential)

CC(F)([CH:2]=C=[CH2:1])[N:3]=[O:4]>>C[C@]1(F)[C@@H:2](C#[CH:1])[N:3]1[OH:4]
broken C1–H5; formed C2–N3, O4–H5
ΔE = 40 ± 2 kJ/mol, barrier 172 ± 2 kJ/mol

O=N[C:3](F)([CH:2]=C=[CH2:1])[CH3:4]>>C([CH3:1])#[CH:2].O=N[C:3](F)=[CH2:4]
broken C2–C3, C4–H5; formed C1–H5
ΔE = 113 ± 2 kJ/mol, barrier 249 ± 2 kJ/mol

C[C:2](C=C=[CH2:1])(N=O)[F:3]>>C/[C:2](=C\C#[CH:1])N=O.[FH:3]
broken C1–H4, C2–F3; formed F3–H4
ΔE = 33 ± 9 kJ/mol, barrier 294 ± 3 kJ/mol

---

C[NH:1][C@@H:2]([C@@H]1CO1)[S:3]S>>C/[N:1]=[CH:2]/C1CO1.S[SH:3]
broken N1–H4, C2–S3; formed S3–H4
ΔE = 80 ± 2 kJ/mol, barrier 171 ± 2 kJ/mol

CN[C@H](SS)[C@@H:1]1[CH2:2][O:3]1>>CNC(SS)[C:1]([CH3:2])=[O:3]
broken C1–H4, C2–O3; formed C2–H4
ΔE = -115 ± 2 kJ/mol, barrier 278 ± 9 kJ/mol